Calculated reactions, lowest barriers found (gas phase, no zero-point energy; products apart; closed-shell steps only; ±0.5 kcal/mol)

# C=C[C@@H](C)[C@@H](C)[C@H](C)O

| product | reaction energy (kcal/mol) | barrier (kcal/mol) |
|---|---|---|
| C[C@@H]1[C@H](C)CCO[C@H]1C | -14 | 68 |
| C=CC(C)CC.CC=O | 13 | 91 |